Computed activation energies (gas phase, electronic energies; relative to separate molecules; closed-shell steps only)

From S=C1CCCNC1
- SC12CCCN1C2: barrier 48.0 ± 0.5 kcal/mol
- SC1=CCCNC1: barrier 55.5 ± 0.5 kcal/mol
- SC1=CNCCC1: barrier 58.5 ± 0.5 kcal/mol
- C=NCCCC=S: barrier 68.1 ± 2.1 kcal/mol
- C=CCNCC=S: barrier 69.4 ± 0.6 kcal/mol
- [S-][C@]12C[NH2+]C[C@H]1C2: barrier 75.0 ± 0.5 kcal/mol
- CC1CNCC1=S: barrier 83.3 ± 0.5 kcal/mol
- C=NCC(=S)CC: barrier 111.2 ± 0.5 kcal/mol

---

From C#CC1=CC(N=O)N1CC
- C#CC(/C=C/N=O)=N\CC: barrier 26.1 ± 2.1 kcal/mol
- C#CC(=C/C=N/O)/N=C\C: barrier 52.7 ± 0.7 kcal/mol
- C=C=C=CC(N=O)/N=C/C: barrier 54.3 ± 0.7 kcal/mol
- C#CC1=NC(N=O)C1.C=C: barrier 54.5 ± 0.7 kcal/mol
- C=C=C1C=C(N=O)N1CC: barrier 81.9 ± 0.8 kcal/mol

---

From C=CC(O)=C=N.C[C@H]1C[Si@@]1(C)N
- C/C=C(/O)C(=N)C[Si@@]1(N)C[C@@H]1C: barrier 56.0 ± 0.9 kcal/mol

---

From C/N=C(/CS)B(C)C
- C/N=C/CSB(C)C: barrier 46.7 ± 0.6 kcal/mol

---

From C[C@H](N)[C@@H](F)[SiH3]
- CC(N)C[SiH2]F: barrier 45.9 ± 0.4 kcal/mol
- C[C@@H]1N[SiH2][C@@H]1F.[H][H]: barrier 65.5 ± 0.4 kcal/mol
- C/C=C(/F)[SiH3].N: barrier 69.0 ± 0.5 kcal/mol
- C=CC(F)[SiH3].N: barrier 75.5 ± 0.4 kcal/mol
- CF.N/C=C\[SiH3]: barrier 102.9 ± 0.4 kcal/mol

---

From C/C(N)=C/Cl.O=C(O)C1=NS1
- CC(=N)[C@H](Cl)[C@@]1(C(=O)O)NS1: barrier 23.5 ± 0.8 kcal/mol